Lowest calculated barriers found (gas phase, no zero-point energy; products apart; closed-shell steps only; machine-learned potential)

reactant: FC1=C(OCCCBr)CC1
product: C=C(F)C(=C)OCCCBr
reaction energy: -10.3 ± 0.7 kcal/mol
barrier: 36.3 ± 0.7 kcal/mol

reactant: FC1=C(OCCCBr)CC1
product: C=CCBr.O=C1CCC1F
reaction energy: +5.3 ± 0.7 kcal/mol
barrier: 48.3 ± 0.7 kcal/mol

reactant: FC1=C(OCCCBr)CC1
product: Br.C=CCOC1=C(F)CC1
reaction energy: +23.1 ± 0.7 kcal/mol
barrier: 61.2 ± 0.8 kcal/mol

reactant: FC1=C(OCCCBr)CC1
product: C=CCBr.OC1=C(F)CC1
reaction energy: +17.5 ± 0.7 kcal/mol
barrier: 70.6 ± 0.7 kcal/mol

reactant: COCOC(C)(O)ON
product: CC(=O)ON.COCO
reaction energy: +2.7 ± 0.6 kcal/mol
barrier: 43.6 ± 0.6 kcal/mol

reactant: COCOC(C)(O)ON
product: COCOC(C)=O.NO
reaction energy: +4.7 ± 0.6 kcal/mol
barrier: 47.1 ± 0.6 kcal/mol

reactant: COCOC(C)(O)ON
product: C=C(ON)OCOC.O
reaction energy: +31.9 ± 0.6 kcal/mol
barrier: 79.9 ± 0.6 kcal/mol

reactant: CC(N)(C=C=O)CCO
product: CC1(N)CCOC(=O)C1
reaction energy: -30.8 ± 0.6 kcal/mol
barrier: 44.5 ± 0.6 kcal/mol

reactant: CC(N)(C=C=O)CCO
product: C=C=O.CC(=N)CCO
reaction energy: +11.8 ± 0.6 kcal/mol
barrier: 55.7 ± 0.6 kcal/mol

reactant: CC(N)(C=C=O)CCO
product: C#CO.C=C(N)CCO
reaction energy: +50.8 ± 0.6 kcal/mol
barrier: 58.8 ± 0.7 kcal/mol

reactant: CC(N)(C=C=O)CCO
product: C[C@@]1(N)C[C@H](O)[C@H]1C=O
reaction energy: +0.8 ± 0.6 kcal/mol
barrier: 60.0 ± 2.1 kcal/mol

reactant: CC(N)(C=C=O)CCO
product: CC1(CCO)CC(=O)N1
reaction energy: -18.2 ± 0.6 kcal/mol
barrier: 66.1 ± 0.6 kcal/mol

reactant: CC(N)(C=C=O)CCO
product: CC1(N)CCOC1.[C-]#[O+]
reaction energy: -7.4 ± 0.6 kcal/mol
barrier: 66.3 ± 0.7 kcal/mol

reactant: CC(N)(C=C=O)CCO
product: C=C(C=C=O)CCO.N
reaction energy: +12.5 ± 0.6 kcal/mol
barrier: 73.4 ± 0.6 kcal/mol

reactant: CC(N)(C=C=O)CCO
product: NC1(CCO)CC(=O)C1
reaction energy: -1.4 ± 0.6 kcal/mol
barrier: 80.7 ± 0.6 kcal/mol

reactant: CC(N)(C=C=O)CCO
product: C=O.CC(C)(N)C=C=O
reaction energy: +18.3 ± 0.6 kcal/mol
barrier: 95.2 ± 0.7 kcal/mol

reactant: C=C=C(CN)/C(Cl)=C/ON
product: C=C1/C(=C(\Cl)CON)C1N
reaction energy: +16.7 ± 0.7 kcal/mol
barrier: 67.9 ± 2.1 kcal/mol